Isomers by computed energy, kJ/mol (gas phase, no zero-point energy; best shapes found; ±3 kJ/mol)

C/N=C(\Cl)[C@@]12C[C@@H]1C2  0
CN1C[C@@H]2[C@H]3[C@@H]2[C@]31Cl  25
CN1CC2CC2=C1Cl  73

C[C@]12OC=C[C@H]1OCS2  0
OC1CC2=C(C1)SCO2  6
CC1=C(CC=O)OCS1  10
CC(=S)C1(CC=O)CO1  88
C=C1SCO[C@]12C[C@@H]2O  102

CC(Br)/N=C(/Br)C(=O)O  0
O=C1C[C@H](Br)N(O)[C@H]1Br  136
C[C@H](Br)N1OC(=O)[C@H]1Br  172
CC(Br)N(O)C(Br)=C=O  259

COC/[O+]=C(\Cl)CP(C)C  0
C=C(Cl)OC[O+](C)P(C)C  44
C=[O+]COC(Cl)CP(C)C  73